Lowest calculated barriers found (electronic energies, gas phase; relative to separate molecules; products apart, ions in contact; closed-shell steps only; machine-learned potential)

# CC[C@H]1NCO[C@H]1C

| product | barrier (kcal/mol) | reaction energy (kcal/mol) |
|---|---|---|
| C=N[C@H](CC)[C@H](C)O | 69 ± 1 | 6 ± 1 |
| CC/C=N/COCC | 103 ± 1 | 13 ± 1 |

# C=CCC(Cl)C(=C)F

| product | barrier (kcal/mol) | reaction energy (kcal/mol) |
|---|---|---|
| C=CCC/C(F)=C\Cl | 36 ± 1 | 2 ± 1 |
| C=CCC/C(F)=C/Cl | 37 ± 1 | 1 ± 1 |
| C=C/C=C/C(=C)F.Cl | 57 ± 1 | 8 ± 1 |
| FC1=CCC(Cl)CC1 | 68 ± 1 | -26 ± 1 |
| C/C(F)=C/Cl.C=C=C | 72 ± 1 | 35 ± 1 |
| C=C=C(Cl)CC=C.F | 78 ± 1 | 26 ± 1 |
| C=C[C@H]1[C@@H](Cl)[C@@]1(C)F | 86 ± 2 | 9 ± 1 |

# C/N=C(/N)S/C(=N\C)C(C)=N

| product | barrier (kcal/mol) | reaction energy (kcal/mol) |
|---|---|---|
| CN=C=N.CNC(=S)C(C)=N | 38 ± 1 | 6 ± 1 |
| C=N[C@]1(N)S[C@@]1(NC)C(C)=N | 43 ± 1 | 11 ± 1 |
| C/N=C/C(C)=N.C=NC(N)=S | 49 ± 1 | 14 ± 1 |
| C/N=C/N.C=NC(=S)C(C)=N | 52 ± 1 | 23 ± 1 |
| CN=C=C(C)NN(C)C(N)=S | 55 ± 1 | 29 ± 1 |
| C/N=C(/N)S.CC#N.[C-]#[N+]C | 62 ± 1 | 29 ± 1 |

# OC1=NNCC=C1

| product | barrier (kcal/mol) | reaction energy (kcal/mol) |
|---|---|---|
| O=C1C=CCNN1 | 41 ± 1 | -7 ± 1 |
| OC1C=C[CH-][NH+]=N1 | 48 ± 1 | 16 ± 1 |
| OC1=CCCN=N1 | 52 ± 1 | 11 ± 1 |
| OC1=CC=CNN1 | 54 ± 1 | 11 ± 1 |
| O[C-]1C=CCN=[NH+]1 | 65 ± 1 | 29 ± 1 |
| [O-]C1=N[NH+]2CC2C1 | 82 ± 1 | 29 ± 1 |

# CONCCCO

| product | barrier (kcal/mol) | reaction energy (kcal/mol) |
|---|---|---|
| CO.N=CCCO | 60 ± 1 | -24 ± 1 |
| C=CCNOC.O | 70 ± 1 | 13 ± 1 |
| C=CCO.CON | 74 ± 1 | 22 ± 1 |
| OCCCNCO | 87 ± 2 | -38 ± 1 |
| COCNCCO | 88 ± 1 | -29 ± 1 |

# C/N=C(C)/N=N/CC=S

| product | barrier (kcal/mol) | reaction energy (kcal/mol) |
|---|---|---|
| C=NN(C=S)/C(C)=N/C | 42 ± 2 | -12 ± 1 |
| C=N/N=C(/C)N(C)C=S | 46 ± 2 | -19 ± 1 |
| C/N=C(\C)N1N=CCS1 | 48 ± 1 | -20 ± 1 |
| CC1=[N+]=NCC([S-])N1C | 49 ± 2 | 6 ± 1 |
| C/N=C(\C)N/N=C\C=S | 52 ± 1 | -14 ± 1 |
| CN/C(C)=N\N1CC1=S | 55 ± 1 | 1 ± 1 |

# C/C=C(\O)N=S.C1=NSCCN1

| product | barrier (kcal/mol) | reaction energy (kcal/mol) |
|---|---|---|
| C[C@H]1C(O)=NS[C@H]2NCCSN12 | 7 ± 2 | -34 ± 2 |
| C1=N[S+]=CCN1.CC/C(O)=N/[S-] | 25 ± 2 | 19 ± 2 |
| CC/C(O)=N\SN1C=NSCC1 | 27 ± 1 | -33 ± 1 |
| C1=NCC[S+]=N1.CC/C(O)=N/[S-] | 32 ± 2 | 12 ± 2 |

# FC1=CC1Cl.SC1=CC1

| product | barrier (kcal/mol) | reaction energy (kcal/mol) |
|---|---|---|
| F[C@]1([C@@H]2CC2=S)C[C@H]1Cl | 18 ± 1 | -67 ± 1 |
| F[C@H]1[C@@H](Cl)[C@@H]1C1(S)C=C1 | 21 ± 1 | -46 ± 1 |
| F[C@H]1[C@@H](Cl)[C@@H]1[C@H]1CC1=S | 21 ± 1 | -64 ± 1 |
| F[C@H]1[C@H](Cl)[C@@H]1[C@@H]1CC1=S | 23 ± 1 | -64 ± 1 |

# CN(S)C(O)(O)C#CCP

| product | barrier (kcal/mol) | reaction energy (kcal/mol) |
|---|---|---|
| CN(S)C(=O)C#CCP.O | 37 ± 1 | -3 ± 1 |
| C=NS.OC(O)=C=CCP | 56 ± 1 | 22 ± 1 |
| CN1S/C(=C/CP)C1(O)O | 65 ± 1 | -19 ± 1 |

# O=C1CCN(F)C1

| product | barrier (kcal/mol) | reaction energy (kcal/mol) |
|---|---|---|
| F.O=C1C=NCC1 | 43 ± 1 | -35 ± 1 |
| C=NCCC(=O)F | 44 ± 1 | -41 ± 1 |
| F.O=C1CC=NC1 | 47 ± 1 | -35 ± 1 |
| O=C1CNC(F)C1 | 59 ± 1 | -48 ± 1 |
| O=C1CN(CF)C1 | 74 ± 1 | -19 ± 1 |
| OC1=CCN(F)C1 | 78 ± 1 | 12 ± 1 |
| C=NCC(=O)CF | 88 ± 2 | -20 ± 1 |

# BOCC(C)(CC)CC

| product | barrier (kcal/mol) | reaction energy (kcal/mol) |
|---|---|---|
| BOC(CC)(CC)CC | 84 ± 1 | -2 ± 1 |
| BOC.C=C(CC)CC | 112 ± 1 | 26 ± 1 |
| BO/C=C(\C)CC.CC | 117 ± 1 | 20 ± 1 |

# C[C@H]1NC(=N)[C@]1(C)Br

| product | barrier (kcal/mol) | reaction energy (kcal/mol) |
|---|---|---|
| C=C1C(=[NH2+])NC1C.[Br-] | 59 ± 1 | 9 ± 1 |
| Br.CC1=C(C)C(=N)N1 | 60 ± 2 | 26 ± 1 |
| C/C=C(\C)Br.N=C=N | 61 ± 1 | 16 ± 1 |
| C=CC(C)(Br)C(=N)N | 66 ± 1 | -3 ± 1 |
| C[C@@H](N)[C@@](C)(Br)C#N | 75 ± 1 | -10 ± 1 |
| CC1(Br)CCNC1=N | 91 ± 1 | -18 ± 1 |